Reactions found by calculation (electronic energies, gas phase; relative to separate molecules; products apart, ions in contact; closed-shell steps only; from a machine-learned potential)

BC[C@@H](OC=O)[C@H:1]([NH2:2])[OH:3]>>BCC(OC=O)[CH:1]=[O:3].[NH3:2]
broken C1–N2, O3–H4; formed N2–H4
ΔE = 13.9 ± 0.6 kcal/mol, barrier 37.6 ± 0.6 kcal/mol

BC[C@@H](OC=O)[C@H:1]([NH2:2])[OH:3]>>BCC(OC=O)[CH:1]=[NH:2].[OH2:3]
broken C1–O3, N2–H4; formed O3–H4
ΔE = 16.2 ± 0.6 kcal/mol, barrier 59.5 ± 0.6 kcal/mol

BC[C@H]([C@H](N)[OH:3])[O:1][CH:2]=O>>BC[C@H]([C@H](N)[O:3][CH:2]=O)[OH:1]
broken O1–C2, O3–H4; formed O1–H4, C2–O3
ΔE = -1.5 ± 0.6 kcal/mol, barrier 63.5 ± 0.6 kcal/mol

N[C@@H:3]([C@@H:2](C[BH2:1])OC=O)[OH:4]>>N/[CH:3]=[C:2](/C[BH2-:1][OH2+:4])OC=O
broken C2–H5, C3–O4; formed B1–O4, O4–H5
ΔE = -6.7 ± 0.6 kcal/mol, barrier 64.5 ± 0.6 kcal/mol

OCCOC[C:2](F)(C=[CH2:1])[O:3][CH3:4]>>OCCOC/[C:2](F)=C/[CH3:1].[O:3]=[CH2:4]
broken C2–O3, C4–H5; formed C1–H5
ΔE = 14.8 ± 0.8 kcal/mol, barrier 54.4 ± 0.8 kcal/mol

C=CC(F)(CO[CH2:1][CH2:2][OH:3])OC>>C=CC(F)(CO[CH:1]=[CH2:2])OC.[OH2:3]
broken C1–H4, C2–O3; formed O3–H4
ΔE = 10.0 ± 0.8 kcal/mol, barrier 76.5 ± 0.8 kcal/mol

C=CC(F)(C[O:1][CH2:2][CH2:3]O)OC>>C=CC(F)(C[OH:1])OC.O[CH:3]=[CH2:2]
broken O1–C2, C3–H4; formed O1–H4
ΔE = 10.8 ± 0.8 kcal/mol, barrier 76.8 ± 0.8 kcal/mol

C=CC(F)(CO[CH2:1][CH2:2][OH:3])OC>>C=CC(F)(CO[CH3:1])OC.[CH2:2]=[O:3]
broken C1–C2, O3–H4; formed C1–H4
ΔE = 22.7 ± 0.8 kcal/mol, barrier 106.1 ± 0.8 kcal/mol

CC([CH:3]1S[C:2]1=[CH2:1])=[S:4]>>C/C(=[CH:3]\S[C:2]#[CH:1])[SH:4]
broken C1–H5, C2–C3; formed S4–H5
ΔE = 16.8 ± 0.5 kcal/mol, barrier 52.7 ± 0.5 kcal/mol

C=C1S[CH:1]1C(C)=[S:2]>>C=C1S/[C:1]1=C(\C)[SH:2]
broken C1–H3; formed S2–H3
ΔE = 9.1 ± 0.5 kcal/mol, barrier 57.7 ± 0.5 kcal/mol

C=C1SC1C([CH3:1])=[S:2]>>C=C1SC1C(=[CH2:1])[SH:2]
broken C1–H3; formed S2–H3
ΔE = 5.8 ± 0.5 kcal/mol, barrier 60.6 ± 0.5 kcal/mol

C=[C:1]1[S:2][CH:3]1C(C)=S>>C=[C:1]=[C:3](C(C)=S)[SH:2]
broken C1–S2, C3–H4; formed S2–H4
ΔE = 5.0 ± 0.5 kcal/mol, barrier 66.9 ± 2.1 kcal/mol

CC(=S)C1[C:2](=[CH2:1])[S:3]1>>CC(=S)C([C:2]#[CH:1])[SH:3]
broken C1–H4, C2–S3; formed S3–H4
ΔE = 14.4 ± 0.5 kcal/mol, barrier 74.5 ± 0.5 kcal/mol

C[NH:3][C@@:2]12COC[C@:4]1(Cl)C(=[CH2:1])C2>>C/[N:3]=[C:2]1\COC[C:4](Cl)=C([CH3:1])C1
broken C2–C4, N3–H5; formed C1–H5
ΔE = -10.6 ± 0.8 kcal/mol, barrier 38.8 ± 0.8 kcal/mol

C[NH:4][C@@:3]12COC[C@]1(Cl)C(=[CH2:1])[CH2:2]2>>C/[N:4]=[C:3]1\COCC1(Cl)C([CH3:1])=[CH2:2]
broken C2–C3, N4–H5; formed C1–H5
ΔE = -6.5 ± 0.8 kcal/mol, barrier 44.6 ± 0.8 kcal/mol

C[NH:3][C@:2]12COC[C@@:4]1(Cl)C(=[CH2:1])C2>>C/[N:3]=[C:2]1/COC[C:4](Cl)=C([CH3:1])C1
broken C2–C4, N3–H5; formed C1–H5
ΔE = -10.1 ± 0.8 kcal/mol, barrier 55.5 ± 0.8 kcal/mol

C=C1[C@@]2(Cl)COC[C@@:2]2([NH:3]C)[CH2:1]1>>C=C1C2(Cl)COC[C:2]2=[CH:1]1.C[NH2:3]
broken C1–H4, C2–N3; formed N3–H4
ΔE = 37.1 ± 0.8 kcal/mol, barrier 65.0 ± 0.8 kcal/mol

C=C1C[C@@:1]2([NH:2]C)COC[C@@:3]12Cl>>C=C1C/[C:1](=[N:2]\C)COC[CH:3]1Cl
broken C1–C3, N2–H4; formed C3–H4
ΔE = -8.4 ± 0.8 kcal/mol, barrier 79.5 ± 0.8 kcal/mol

C=C1C[C@@:1]2([NH:2]C)COC[C@@:3]12Cl>>C=C1C/[C:1](=[N:2]/C)COC[CH:3]1Cl
broken C1–C3, N2–H4; formed C3–H4
ΔE = -8.5 ± 0.8 kcal/mol, barrier 86.7 ± 0.8 kcal/mol

C/[C:1](=[NH+]/[BH-:4](C)[CH3:5])[CH2:2][F:3]>>C[C:1](N[BH:4]C)([CH2:2][CH3:5])[F:3]
broken C2–F3, B4–C5; formed C1–F3, C2–C5
ΔE = -34.5 ± 0.6 kcal/mol, barrier 69.7 ± 0.7 kcal/mol

C/[C:1](CF)=[NH+:2]/[BH-:3](C)[CH3:4]>>C[C:1]1(CF)[NH+:2]([CH3:4])[BH-:3]1C
broken B3–C4; formed C1–B3, N2–C4
ΔE = 8.2 ± 0.6 kcal/mol, barrier 74.9 ± 0.6 kcal/mol

C[BH-](C)/[NH+:2]=C(\CF)[CH3:1]>>C[BH-](C)[NH2+:2]C(CF)=[CH2:1]
broken C1–H3; formed N2–H3
ΔE = 7.7 ± 0.6 kcal/mol, barrier 88.2 ± 0.6 kcal/mol

C/[C:1](=[NH+:2]/[BH-:4](C)C)[CH2:3]F>>C[C:1](=[NH:2])[B:4](C)C.F[CH3:3]
broken C1–C3, N2–B4, B4–H5; formed C1–B4, C3–H5
ΔE = 19.4 ± 0.6 kcal/mol, barrier 88.5 ± 0.7 kcal/mol

C[C@]1(F)CCC[C@H:1]([OH:2])[O:3]1>>CC(F)(CCC[CH:1]=[O:2])[OH:3]
broken C1–O3, O2–H4; formed O3–H4
ΔE = 9.3 ± 0.6 kcal/mol, barrier 49.1 ± 0.6 kcal/mol

C[C@]1(F)CC[CH2:1][C@H:2]([OH:3])O1>>CC(F)(CC[CH3:1])O[CH:2]=[O:3]
broken C1–C2, O3–H4; formed C1–H4
ΔE = 3.7 ± 0.6 kcal/mol, barrier 88.4 ± 0.7 kcal/mol

C[C@:1]1(F)CCC[C@H:2](O)[O:3]1>>C[CH:1](F)CCC[C:2](O)=[O:3]
broken C1–O3, C2–H4; formed C1–H4
ΔE = -5.8 ± 0.6 kcal/mol, barrier 94.4 ± 2.1 kcal/mol

CN(N)[C:1](=O)[Br:2].FC1=CN=[PH:3]=C1F>>CN(N)[CH:1]=O.FC1=CN=[P:3]([Br:2])=C1F
broken C1–Br2, P3–H4; formed C1–H4, Br2–P3
ΔE = -13.8 ± 0.9 kcal/mol, barrier 46.7 ± 0.9 kcal/mol

C[N:1](N)[C:2](=O)Br.FC1=CN=[PH:3]=C1F>>C[N:1](N)[P:3]1=NC=C(F)C=1F.O=[CH:2]Br
broken N1–C2, P3–H4; formed N1–P3, C2–H4
ΔE = 6.1 ± 0.9 kcal/mol, barrier 47.9 ± 0.9 kcal/mol

C[N:1](N)[C:2](=O)Br.FC1=CN=[PH:3]=C1F>>C[N-:1]N.FC1=C[N+]#[P:3]=C1F.O=[CH:2]Br
broken N1–C2, P3–H4; formed C2–H4
ΔE = 34.0 ± 0.9 kcal/mol, barrier 52.2 ± 2.2 kcal/mol

CN(C(=O)Br)[NH2:1].F[C:2]1=CN=[PH]=[C:3]1F>>CN(C(=O)Br)[NH:1][C@@:3]1(F)PN=C[C@@H:2]1F
broken N1–H4; formed N1–C3, H4–C2
ΔE = -18.0 ± 0.9 kcal/mol, barrier 53.6 ± 0.9 kcal/mol

C[C@H]1CC(=[O:4])[C@@H:3]([O:2][CH3:1])C1>>CC1CC([OH:4])=[CH:3]C1.[CH2:1]=[O:2]
broken C1–H5, O2–C3; formed O4–H5
ΔE = 20.1 ± 0.4 kcal/mol, barrier 59.5 ± 0.4 kcal/mol

CO[C@H]1C[C@@H](C)[CH2:1]C1=[O:2]>>CO[C@H]1C[C@@H](C)[CH:1]=C1[OH:2]
broken C1–H3; formed O2–H3
ΔE = 7.8 ± 0.4 kcal/mol, barrier 75.3 ± 0.4 kcal/mol

CO[C@H]1C[C@@H:1](C)[CH2:2][C:3]1=O>>COC(C[C:1](C)=[CH2:2])[CH:3]=O
broken C1–H4, C2–C3; formed C3–H4
ΔE = 21.9 ± 0.4 kcal/mol, barrier 79.7 ± 0.4 kcal/mol

CO[C@H:1]1C[C@@H](C)CC1=[O:2]>>CO[C:1]1=C([OH:2])CC(C)C1
broken C1–H3; formed O2–H3
ΔE = 8.6 ± 0.4 kcal/mol, barrier 86.0 ± 0.4 kcal/mol